Loss of methanol, calculated barrier and reaction energy (gas phase, no zero-point energy; products apart; closed-shell steps only; ±0.6 kcal/mol)

(barrier, reaction energy; kcal/mol)
COC(Cl)CCC(N)=O → CO.O=C1CCC(Cl)N1: 95.2, +7.0
N[C@H]1CC=N[C@@H]1CO → CO.NC1C=CN=C1: 83.5, +29.3
CON1CNCCC1P → CO.PC1CCNC=N1: 64.2, -26.5
CO[C@]1(C)N[C@]1(O)C(=S)Cl → CC1=NC1(O)C(=S)Cl.CO: 62.7, +17.3
C=C(C)NC(C)N(C)OC → C=C(C)N/C(C)=N/C.CO: 64.5, -23.8
COCC(Cl)CCC(C)=O → C=C(Cl)CCC(C)=O.CO: 75.1, +16.4
CCN(C)C(=O)O → CCN=C=O.CO: 99.2, +30.9
C=C[C@]1(OC)SCC[Si@H]1C → C=C=C1SCC[SiH]1C.CO: 66.3, +22.3
CO[C@H]1CNCO[C@@H]1C → CC1C=CNCO1.CO: 79.5, +14.6
COC(C)(CO)SC → C=C(CO)SC.CO: 62.3, +21.1